Computed reactions and their energies (electronic energies, gas phase; products in contact; from a machine-learned potential, ±0.5 kcal/mol)

# NC(=C=O)C(S)Cl

| product | reaction energy (kcal/mol) | kind |
|---|---|---|
| N/C(=C\S)C(=O)Cl | -26 | [1,3] shift of a group |
| N/C(=C\Cl)C(=O)S | -24 | [1,3] shift of a group |
| N/C(C=O)=C(\S)Cl | -14 | [1,3] hydrogen shift |
| NC1=C(O)SC1Cl | -1 |  |


# CC#CCO[O-]

| product | reaction energy (kcal/mol) | kind |
|---|---|---|
| CC1=[C-]COO1 | -8 | ring closure (ring of 5) |
| C/[C-]=C1/COO1 | 14 | ring closure (ring of 4) |
| CC#CC=O.[OH-] | -36 | loss of hydroxide |
| C1OO1.[C-]#CC | 28 |  |